Calculated reactions (electronic energies, gas phase; relative to separate molecules)

C/C=C\C(F)=S
1. C=C/C=C(/F)S; Ea = 32 ± 1 kcal/mol
2. CC1C=C(F)S1; Ea = 39 ± 1 kcal/mol
3. C=CC=C=S.F; Ea = 58 ± 1 kcal/mol
4. CC(F)C=C=S; Ea = 61 ± 1 kcal/mol
5. FC1=CCCS1; Ea = 62 ± 1 kcal/mol
6. C=C[C@H]1S[C@@H]1F; Ea = 67 ± 2 kcal/mol


C/C(O)=C(\O)P.C=C(N)SC=N
1. C=C(N)S[C@H](N)[C@@](O)(P)C(C)=O; Ea = 13 ± 1 kcal/mol
2. CC(=O)[C@](O)(P)[C@@](C)(N)SC=N; Ea = 24 ± 1 kcal/mol
3. C[C@@](N)(SC=N)[C@@](C)(O)C(O)=P; Ea = 26 ± 1 kcal/mol
4. C[C@H](O)[C@@](O)(P)CC(=N)SC=N; Ea = 45 ± 1 kcal/mol


C#C/C=C/OC.CC1=C(S)C1F
1. C=C(/C=C/OC)[C@]1(C)C(=S)[C@H]1F; Ea = 24 ± 1 kcal/mol
2. COCC=C=CSC1=C(C)C1F; Ea = 46 ± 1 kcal/mol
3. C#CC[C@H](OC)[C@]1(S)C(=C)[C@H]1F; Ea = 47 ± 1 kcal/mol


O=C(F)/C(F)=C1/CCN1
1. O/C(F)=C(/F)C1=NCC1; Ea = 19 ± 1 kcal/mol
2. F.O=C=C(F)C1=NCC1; Ea = 34 ± 1 kcal/mol
3. O/C(F)=C(/F)[C@]12C[C@H]1N2; Ea = 94 ± 1 kcal/mol
4. O=C(F)C1=C(F)CCN1; Ea = 122 ± 1 kcal/mol


CC(=O)ON(C#CO)CF
1. CC(=O)OC(O)=C=NCF; Ea = 22 ± 1 kcal/mol


C=CC(N)(CC)N1CC1
1. C/C=C(\N)CC.C1=NC1; Ea = 49 ± 1 kcal/mol
2. C1CN1.C=CC(=N)CC; Ea = 55 ± 1 kcal/mol
3. C=C/C(CC)=N\CCN; Ea = 62 ± 2 kcal/mol
4. C=C.CCC(=N)N1CC1; Ea = 75 ± 2 kcal/mol
5. C=C/C(=C\C)N1CC1.N; Ea = 78 ± 1 kcal/mol
6. CC[C@]1(N2CC2)N[C@H]1C; Ea = 87 ± 2 kcal/mol
7. C=CC(=N)N1CC1.CC; Ea = 96 ± 1 kcal/mol